Calculated reaction energies (gas phase, no zero-point energy; products apart; closed-shell steps only; ±3 kJ/mol)

C/C(O)=C1\CCC(N)C1
1. CC(=O)C1=CC(N)CC1.[H][H]; energy change 92 kJ/mol
2. CC(=O)[C@@H]1CC[C@H](N)C1; energy change -37 kJ/mol
3. CC(O)=C1CC=CC1.N; energy change 59 kJ/mol
4. C=C=C1CCC(N)C1.O; energy change 126 kJ/mol
5. C.NC1CCC(=C=O)C1; energy change 76 kJ/mol
6. C[C@@H](O)[C@]12CC[C@H](C1)N2; energy change 66 kJ/mol
7. C/C(O)=C(/C)CCC=N; energy change 54 kJ/mol